Calculated barriers (gas phase, electronic energies; relative to separate molecules; closed-shell steps only; machine-learned potential)

C/C=C(\N)C(=S)CC

| product | barrier (kcal/mol) | kind |
|---|---|---|
| CC[C@@]1(S)C(=N)[C@@H]1C | 48.6 ± 0.6 |  |
| C/C=C(/[S-])C(=[NH2+])CC | 53.1 ± 0.6 | [1,4] hydrogen shift |
| CCC(=[NH2+])C1([S-])CC1 | 57.1 ± 2.1 |  |
| C/C=C(N)/C(S)=C/C | 62.5 ± 0.6 | [1,3] hydrogen shift |
| C/C=C1\NC1(S)CC | 64.3 ± 2.1 |  |
| C/C=C(\N)C1(S)CC1 | 70.1 ± 2.1 |  |
| CCC(=N)C(=S)CC | 72.5 ± 0.6 | [1,3] hydrogen shift |

* * *

S=NN1C=CCC1

| product | barrier (kcal/mol) | kind |
|---|---|---|
| N#SN1C=CCC1 | 41.9 ± 2.1 | [1,2] shift of a group |
| SN1C2C=CCN21 | 51.6 ± 0.5 |  |
| [S-]N[N+]1=CC=CC1 | 67.5 ± 0.5 | [1,4] hydrogen shift |

* * *

C/C(Cl)=C(/Cl)C1CO1

| product | barrier (kcal/mol) | kind |
|---|---|---|
| C=C(Cl)/C(Cl)=C\CO | 48.6 ± 2.1 |  |
| CC1(Cl)OCC=C1Cl | 55.3 ± 2.1 | [1,3] shift of a group |
| CC1(Cl)COC=C1Cl | 60.0 ± 0.6 | [1,3] shift of a group |
| CC(=O)/C(Cl)=C(\C)Cl | 65.0 ± 2.1 |  |
| C/C(Cl)=C(/Cl)C1[CH-][OH+]1 | 73.1 ± 0.6 | [1,2] hydrogen shift |
| C=C=C(Cl)C1CO1.Cl | 76.9 ± 0.6 | loss of hydrogen chloride |

* * *

C[C@@]12S[C@@]1(O)C2=O

| product | barrier (kcal/mol) | kind |
|---|---|---|
| CC(=S)C(O)=C=O | 24.6 ± 0.5 |  |
| CC(=C=O)C(O)=S | 31.1 ± 2.1 |  |
| CC(=[SH+])C([O-])=C=O | 38.8 ± 0.5 |  |

* * *

C#CNC(=C)N.ClC1C=CC1

| product | barrier (kcal/mol) | kind |
|---|---|---|
| C=C(N)N=C=C[C@H]1C[C@@H](Cl)C1 | 25.5 ± 0.8 | addition |
| C=C(N)N=C=C[C@H]1C[C@H](Cl)C1 | 25.8 ± 0.8 | addition |
| C#CN[C@@](C)(N)[C@@H]1C=C(Cl)C1 | 42.1 ± 0.8 | addition |
| C#CNC(=C)N[C@H]1C[C@H](Cl)C1 | 51.1 ± 0.8 | addition |

* * *

C#CC(=C)NN.C[C@@H](N)[C@@H](C)S

| product | barrier (kcal/mol) | kind |
|---|---|---|
| CC(=C=CC[C@@H](N)[C@@H](C)S)NN | 71.2 ± 0.9 | addition |

* * *

C[SiH2][Si@@H](C)C#C[C@@H]1CO1

| product | barrier (kcal/mol) | kind |
|---|---|---|
| C[SiH2][SiH](C)C#CCC=O | 51.4 ± 2.1 |  |
| C[SiH2][SiH](C)C#CC(C)=O | 64.5 ± 2.1 |  |
| C[C@H]1C#C[Si@H](C)[Si@H](C)O1 | 80.2 ± 2.1 |  |

* * *

CCCN=C=CC=O

| product | barrier (kcal/mol) | kind |
|---|---|---|
| CCC/N=C1/C=CO1 | 25.4 ± 0.6 | ring closure (ring of 4) |
| C=CC.N#CCC=O | 42.8 ± 0.6 | loss of propene |
| CCC1N=C1/C=C\O | 45.0 ± 0.6 |  |
| C=C.C=N/C=C/C=O | 55.3 ± 0.6 | loss of ethylene |
| CCCO/C=C\C#N | 60.3 ± 0.6 | [1,5] shift of a group |
| C=CC.N=C=CC=O | 72.1 ± 0.6 | loss of propene |
| C#C/N=C/CC.C=O | 89.7 ± 0.6 | loss of formaldehyde |

* * *

CC(=O)CC(C)(F)S

| product | barrier (kcal/mol) | kind |
|---|---|---|
| C=C(C)O.CC(F)=S | 39.3 ± 0.6 |  |
| C[C@]1(F)C[C@@](C)(O)S1 | 40.9 ± 0.6 |  |
| CC(=O)CC(C)=S.F | 45.0 ± 0.6 | loss of hydrogen fluoride |
| C=C(S)CC(C)=O.F | 53.2 ± 0.6 | loss of hydrogen fluoride |
| CC(=O)/C=C(/C)S.F | 56.8 ± 0.6 | loss of hydrogen fluoride |
| C=C(F)CC(C)=O.S | 71.0 ± 0.6 | loss of hydrogen sulfide |
| C.CC(=O)CC(F)=S | 93.8 ± 2.1 | loss of methane |

* * *

C/C=C(\CC)C/N=C(\C)N

| product | barrier (kcal/mol) | kind |
|---|---|---|
| C/C=C(\CC)CNC(C)=N | 45.4 ± 0.7 | [1,3] hydrogen shift |
| CCC(=C/N=C(\C)N)CC | 73.4 ± 0.7 | [1,3] hydrogen shift |
| C=C([NH3+])[N-]C/C(=C/C)CC | 74.5 ± 0.7 | [1,3] hydrogen shift |
| C.C/C=C(\CC)CN=C=N | 96.0 ± 0.7 | loss of methane |

* * *

CC(/C=C/C(N)=O)=N/O

| product | barrier (kcal/mol) | kind |
|---|---|---|
| C/C(=C/CC(N)=O)N=O | 38.7 ± 0.6 | [1,5] hydrogen shift |

* * *

C=C1CNO1.C=CC1CSP1

| product | barrier (kcal/mol) | kind |
|---|---|---|
| C[C@@H](CC1=CNO1)[C@H]1CSP1 | 35.6 ± 0.8 | addition |
| CC1(C/C=C2\CSP2)CNO1 | 37.2 ± 0.8 | addition |